Isomers by computed energy, kJ/mol (electronic energies, gas phase; best shapes found)

OC1(S)CNCCN1  0
N=C(S)CCNCO  33 ± 2
OC1(NS)CCNC1  36 ± 2
ONC1(S)CCNC1  142 ± 2
O[NH2+]C1([S-])CCNC1  200 ± 2

---

C[C@]1(Cl)CC[C@H](S)C1=O  0
O=C1[C@@H](CCl)CC[C@@H]1S  9 ± 3
CC1(Cl)CCC(S)=C1O  22 ± 3
C[C@]1(Cl)CC[C@@H]2S[C@@]21O  29 ± 3
C[C@H](Cl)CC[C@@H]1SC1=O  76 ± 3
CC(Cl)([C]O)CCC=S  292 ± 3

---

C=C(C)C1(BCl)CC1  0
C=C1CB[C@@H](Cl)[C@@H]1C  39 ± 2
C[C@H]1[C@H](BCl)C12CC2  57 ± 2
BC1(/C(C)=C/Cl)CC1  157 ± 2
C[C@H]1[C@H](Cl)BC12CC2  166 ± 2
B=C(Cl)C(C)C1CC1  257 ± 2
B[C@@H](Cl)[C@H](C)C1=CC1  294 ± 2

---

SC1=CSNOC1  0
C=C(S)C1ONS1  96 ± 2
C=C(S)/C=[S+]/N[O-]  127 ± 9